Lowest calculated barriers found (gas phase, no zero-point energy; reactants and products apart; closed-shell steps only)

reactant: CC(C)CF.NN
product: CC(C)CNN.F
barrier: 62.0 ± 0.5 kcal/mol
reaction energy: -6.7 ± 0.5 kcal/mol

reactant: CC(C)CF.NN
product: CC(C)C(F)NN.[H][H]
barrier: 108.8 ± 0.5 kcal/mol
reaction energy: +6.3 ± 0.5 kcal/mol

---

reactant: N#CCCF.NN
product: N=C(CCF)NN
barrier: 50.2 ± 0.5 kcal/mol
reaction energy: -17.0 ± 0.5 kcal/mol

reactant: N#CCCF.NN
product: F.N#CCCNN
barrier: 64.9 ± 0.5 kcal/mol
reaction energy: -10.1 ± 0.5 kcal/mol

---

reactant: FCC(F)(F)F.NN
product: F.FC=C(F)F.NN
barrier: 56.4 ± 0.6 kcal/mol
reaction energy: +35.6 ± 0.6 kcal/mol

reactant: FCC(F)(F)F.NN
product: F.NNCC(F)(F)F
barrier: 62.5 ± 0.6 kcal/mol
reaction energy: -11.9 ± 0.6 kcal/mol

reactant: FCC(F)(F)F.NN
product: F.NNC(F)(F)CF
barrier: 79.1 ± 0.6 kcal/mol
reaction energy: -7.8 ± 0.6 kcal/mol

---

reactant: CC(C)(C)CF.NN
product: CC(C)(C)CNN.F
barrier: 62.7 ± 0.6 kcal/mol
reaction energy: -4.6 ± 0.6 kcal/mol

reactant: CC(C)(C)CF.NN
product: CC(C)(CF)CNN.[H][H]
barrier: 112.3 ± 0.6 kcal/mol
reaction energy: +17.7 ± 0.6 kcal/mol

---

reactant: FCCl.NN
product: Cl.NNCF
barrier: 49.5 ± 0.4 kcal/mol
reaction energy: -4.4 ± 0.3 kcal/mol

---

reactant: CF.NN
product: CNN.F
barrier: 61.7 ± 0.3 kcal/mol
reaction energy: -8.8 ± 0.3 kcal/mol

---

reactant: NN.OB(O)CF
product: N.NOB(O)CF
barrier: 86.6 ± 2.1 kcal/mol
reaction energy: +16.1 ± 0.5 kcal/mol

---

reactant: O=C(O)CF.[N-]=[N+]=N
product: [N-]=[N+]=NC(O)(O)CF
barrier: 29.3 ± 0.6 kcal/mol
reaction energy: -0.4 ± 0.6 kcal/mol

reactant: O=C(O)CF.[N-]=[N+]=N
product: O.[N-]=[N+]=NC(=O)CF
barrier: 46.2 ± 0.6 kcal/mol
reaction energy: +2.8 ± 0.6 kcal/mol

reactant: O=C(O)CF.[N-]=[N+]=N
product: N#N.[NH-][OH+]C(=O)CF
barrier: 46.5 ± 2.1 kcal/mol
reaction energy: +43.0 ± 0.6 kcal/mol

reactant: O=C(O)CF.[N-]=[N+]=N
product: OC1(CF)N=NNO1
barrier: 49.4 ± 0.6 kcal/mol
reaction energy: +30.5 ± 0.6 kcal/mol

reactant: O=C(O)CF.[N-]=[N+]=N
product: [N-]=[N+]=NOC(O)CF
barrier: 73.8 ± 0.6 kcal/mol
reaction energy: +48.9 ± 0.6 kcal/mol